Calculated reactions, lowest barriers found (electronic energies, gas phase; products apart; machine-learned potential)

**C=CC(CN=S)NO**

| product | reaction energy (kcal/mol) | barrier (kcal/mol) |
|---|---|---|
| C=NSC/C=C/NO | -16 ± 2 | 17 ± 2 |
| C=CC1CN=S(O)N1 | -39 ± 2 | 44 ± 2 |
| ONC1C=NSCC1 | -38 ± 2 | 47 ± 2 |
| C=CC1CN(S)ON1 | +9 ± 2 | 52 ± 2 |
| C[C@@H]1[C@@H](CN=S)N1O | +7 ± 2 | 64 ± 2 |
| C[C@@H]1ON[C@H]1CN=S | +7 ± 2 | 70 ± 2 |

**CC/C(=C/O)COC**

| product | reaction energy (kcal/mol) | barrier (kcal/mol) |
|---|---|---|
| C=C(C=O)CC.CO | +6 ± 1 | 35 ± 1 |
| C=C(CC)CO.C=O | +15 ± 1 | 56 ± 1 |
| CCC(C=O)COC | -5 ± 1 | 68 ± 1 |
| COC[C@@H]1[C@H](C)[C@H]1O | +13 ± 1 | 84 ± 2 |

**F[C@@H]1[C@H]2OC[C@]1(CBr)O2**

| product | reaction energy (kcal/mol) | barrier (kcal/mol) |
|---|---|---|
| O=C(CBr)CO/C=C/F | -5 ± 1 | 38 ± 1 |
| O=COC/C(=C/F)CBr | -28 ± 1 | 50 ± 1 |

**OP[C@@]1(F)O[C@@H]1O**

| product | reaction energy (kcal/mol) | barrier (kcal/mol) |
|---|---|---|
| F.O=CC(=O)PO | -8 ± 1 | 22 ± 1 |
| O=CC(O)(F)PO | -16 ± 1 | 30 ± 1 |
| O/P=C(\F)C(O)O | -10 ± 1 | 58 ± 1 |